Computed barriers and reaction energies (gas phase, no zero-point energy; products apart; closed-shell steps only; from a machine-learned potential, ±0.02 eV)

reactant: CC1(C)N=C[CH2:1]C[NH:2]1
product: CC1(C)[N-]C=[CH:1]C[NH2+:2]1
bonds: broken C1–H3; formed N2–H3
reaction energy: 1.63 eV
barrier: 2.61 eV

reactant: C[C:1]1([CH3:2])N=C[CH2:3]CN1
product: C[C:1]1=NC=[CH:3]CN1.[CH4:2]
bonds: broken C1–C2, C3–H4; formed C2–H4
reaction energy: 0.38 eV
barrier: 3.06 eV

reactant: C[C:1]1(C)N=[CH:2]C[CH2:3][NH:4]1
product: C[C:1](C)=N[CH2:2]C[CH:3]=[NH:4]
bonds: broken C1–N4, C3–H5; formed C2–H5
reaction energy: 0.51 eV
barrier: 3.15 eV

reactant: C[C:2]1([CH3:1])N=CCC[NH:3]1
product: C[C:2](/N=C\CC[NH2:3])=[CH2:1]
bonds: broken C1–H4, C2–N3; formed N3–H4
reaction energy: 0.81 eV
barrier: 3.16 eV

reactant: C[C:2]1([CH3:1])N=CCC[NH:3]1
product: C[C:2]1=[N:3]CCC=N1.[CH4:1]
bonds: broken C1–C2, N3–H4; formed C1–H4
reaction energy: 0.48 eV
barrier: 4.27 eV